Isomers by computed energy, kcal/mol (electronic energies, gas phase; best shapes found; machine-learned potential)

CNC(=O)CC(=O)OC < CNC(=O)/C=C(\O)OC < CN/C(O)=C\C(=O)OC < C/N=C(/O)CC(=O)OC < C/N=C1/CC(O)(OC)O1
0.0, 11.2 ± 0.6, 13.2 ± 0.6, 16.4 ± 0.6, 40.6 ± 0.6

C[C@@H]1C[C@@H](O)C(=O)[C@H]1O < O=C[C@@]1(O)CCC[C@H]1O < O[C@@H]1C[C@H]2C[C@]1(O)[C@H]2O
0.0, 2.4 ± 0.4, 16.4 ± 0.4

CSNC(C)=O < CS/N=C(\C)O < CSOC(C)=N < C=C(O)NSC
0.0, 8.7 ± 0.4, 19.0 ± 0.4, 23.4 ± 0.4

C=C1C=NCS1 < C=C1C=[S+]C[N-]1 < C=C1C2SCN12
0.0, 45.1 ± 2.0, 55.4 ± 0.4